Loss of ethane, calculated barrier (gas phase, electronic energies; closed-shell steps only; from a machine-learned potential, ±0.6 kcal/mol)

(barrier; kcal/mol)
CCC/C(CN)=N\N → C=C(CN)N=N.CC: 74.8
CCC(=N)CC(C)O → CC.CC(O)CC#N: 104.7
CC[Si](O)(O)C(C)C → CC.CC1C[Si]1(O)O: 95.6
C=C(OC)C(C)(O)CC → C=C(OC)C(C)=O.CC: 86.2
CCOC(N)(CC)CBr → CC.CCOC(=N)CBr: 101.5
CC[Si](O)(O)C(C)C → CC.CC(C)[Si](=O)O: 62.3